Calculated relative energies of isomers, kJ/mol (gas phase, electronic energies; best shapes found; ±3 kJ/mol)

CNC1CSN(C)B(N)C1  0
C/N=C/CSN(C)B(C)N  18
CNB(N)CC(C=S)NC  19
C/N=C/CB(N)N(C)SC  23
C/N=C\CSN(C)B(C)N  35

NC(=O)OCC=O  0
OCC1OC=NO1  231
CO/C=N\OC=O  251
C1O[C@H]2NO[C@@H]1O2  266

C[C@H]1C[C@](C)(S)CN1  0
C=CCC(C)(S)CN  56
CNC(C)CC(C)=S  59

C=C/C=C(\C(=O)C=C)N(C)N  0
CN(N)[C@]12C=CCC[C@H]1C2=O  29
C=C/C([O-])=C(/C=C/C)[N+](=C)N  82

C[C@](N)(NC=O)[C@@H](N)S  0
C[C@](N)(/N=C/O)[C@@H](N)S  53
C[C@](N)(/N=C/O)[C@@H]([NH3+])[S-]  110

C=CC1=C(Br)C=C(C)BC1  0
C=CCC1=CC(Br)=CCB1  29
C=CC1CBC(=C)C=C1Br  43
C=C1[C@H]2CB[C@]1(C)C=C2Br  46
Br[C@H]1C=C2BC[C@@H]1C=CC2  126
BrC1=CC2=BCC1CCC2  193
C=C1CC2=C[C@H](Br)[C@@H]1CB2  228
Br[C@]12C=C3BC[C@H]1[C@@H](C3)C2  288